Computed activation energies (gas phase, electronic energies; relative to separate molecules; ±0.8 kcal/mol)

{
 "reactant": "BOC1C=CC1.ClCN1C=C1",
 "reactions_kcal_mol": [
  {
   "product": "BOC1CC2C1C1[CH-][N+]12CCl",
   "barrier": 13.8,
   "type": "[2+2] cycloaddition"
  },
  {
   "product": "BOC1C=C[N+]2(CCl)[CH-]C2C1",
   "barrier": 69.7
  }
 ]
}